Isomers, calculated energies in kJ/mol (electronic energies, gas phase; best shapes found; machine-learned potential, ±3 kJ/mol)

isomer,energy
C=CCC(C#N)=C(C)C,0
C=C/C=N\[C]C=C(C)C,182
C=CCN=C=C=C(C)C,189